Lowest calculated barriers found (gas phase, electronic energies; relative to separate molecules; closed-shell steps only; ±4 kJ/mol)

reaction, barrier, reaction energy (kJ/mol)
C=C(O)CCC.NC1CC1(F)F>>CCC[C@](C)(O)N[C@@H]1CC1(F)F  231  -85
C=C(O)CCC.NC1CC1(F)F>>CCC[C@](C)(O)N[C@H]1CC1(F)F  240  -86